Isomers by computed energy, kcal/mol (gas phase, no zero-point energy; best shapes found; ±0.6 kcal/mol)

O=C1CC[C@@H]2C[C@H]12  0
O=C1C[C@H]2C[C@@H]1C2  7
OC1=CC[C@@H]2C[C@H]12  15
C/C=C/CC=C=O  18
O=C1CCC12CC2  20
O=C=CCC1CC1  25

---

C=C1CCCC(NC)=N1  0
C=C/C(=N\C(=C)C)NC  22
C=C=N/C(=C\CC)NC  38
C#C[N-]/C(=C\CC)[NH2+]C  79
C=C=[NH+]/C(=C\CC)[N-]C  95

---

C=C(CC)C(F)(Br)CC  0
C/C=C(/C)CCC(F)Br  0
CC[C@@]1(C)CC[C@@]1(F)Br  1

---

CCC(=O)OC[O+](C)[B-](F)(F)F  0
CC(=O)COC[O+](C)[B-](F)(F)F  21
C=C(O)COC[O+](C)[B-](F)(F)F  31